Easiest reactions found, calculated (gas phase, electronic energies; machine-learned potential, ±3 kJ/mol)

Reactions of CC[C@H]1CS[C@@H]2N=C2C1=O
1. [C-]#[N+][C@H]1SC[C@H](CC)C1=O; activation energy 124 kJ/mol   reaction energy -95 kJ/mol
2. CCC1CSN2C=C2C1=O; activation energy 245 kJ/mol   reaction energy 147 kJ/mol
3. C=C(CC)C(=O)C1=NC1S; activation energy 284 kJ/mol   reaction energy 36 kJ/mol
4. CCC(=C=O)CSC1C=N1; activation energy 331 kJ/mol   reaction energy 76 kJ/mol